O=[N+]([O-])/C=C/OC(F)(F)F with 5 partners: lowest computed barriers found (gas phase, electronic energies; relative to separate molecules; products apart, ions in contact)

hydrazoic acid: O=[N+]([O-])[C@@H]1N=NN[C@H]1OC(F)(F)F, barrier 19.3 ± 0.9 kcal/mol, ΔE -24.5 ± 0.9 kcal/mol
hydrogen fluoride: [O-]/[N+](O)=C/C(F)OC(F)(F)F, barrier 24.4 ± 0.8 kcal/mol, ΔE -3.8 ± 0.8 kcal/mol
phosphine: FC(F)(F)O/C=C/N1O[PH3]O1, barrier 29.4 ± 0.8 kcal/mol, ΔE -2.5 ± 0.8 kcal/mol
dimethylamine: C=[NH+]C.[O-]N(O)/C=C/OC(F)(F)F, barrier 42.7 ± 2.2 kcal/mol, ΔE 39.5 ± 2.2 kcal/mol
boron trifluoride: F.[O-][N+](=C=COC(F)(F)F)OB(F)F, barrier 49.7 ± 1.0 kcal/mol, ΔE 50.4 ± 1.0 kcal/mol